Isomers by computed energy, kcal/mol (electronic energies, gas phase; best shapes found; ±0.6 kcal/mol)

isomer,energy
CC(=O)/C=C/C=C/C(F)F,0.0
O=C/C=C\C/C=C/C(F)F,11.7
FC(F)/C=C/C=C/C1CO1,29.3
OCC=C=C/C=C/C(F)F,31.8
OC/C=C/C=C=CC(F)F,32.0
FC(F)=C/C=C\CC1CO1,35.6

isomer,energy
COC/C(C)=C/C(C)=O,0.0
CO/C=C(C)\C=C(\C)O,2.3
C=C(O)/C=C(\C)COC,11.5
COCC(C)=C=C(C)O,24.4
C=C(COC)[C@H]1O[C@@H]1C,26.2

isomer,energy
CC(=N)Cc1ccccc1,0.0
C/C(N)=C\c1ccccc1,2.1
N[C@H]1C[C@H]1c1ccccc1,17.2

isomer,energy
C[C@H]1C=C[C@@H](N)[C@H]1C=O,0.0
C/C(=C\C=O)C/C=C/N,8.4
C[C@H]1C[C@H]2N[C@H]2[C@H]1C=O,9.7
C/C=C/[C@H]1OC=C[C@@H]1N,12.8

isomer,energy
COC/C(C)=C\C(=O)O,0.0
C=C(C=C(O)O)COC,19.7
CO/C=C(\C)C=C(O)O,21.9
CO/C=C(\C)[C@H]1O[C@@H]1O,39.3

isomer,energy
C/C=C1\OCP(N)O1,0.0
CCC(=O)OCP=N,14.4
C/C=C(\OC)OP=N,20.4
C/C=C(/O)O/C=P\N,35.0
CC#COCP(N)O,37.0
C/C=C(/O)OCP=N,39.2